Loss of hydrogen sulfide: 12 computed examples (gas phase, electronic energies; products apart; closed-shell steps only)

(barrier, reaction energy; kcal/mol)
ONCCC(S)(CCl)NO → S.[O-]/[NH+]=C(\CCl)CCNO: 26 ± 1, 15 ± 1
C/C(O)=C(\Cl)NS → CC(=O)C(=N)Cl.S: 32 ± 1, -4 ± 1
CCC(S)(S)CCO → CCC(=S)CCO.S: 40 ± 1, 13 ± 1
BC#C[C@@H](C)[C@H](S)NSC → BC#CC(C)/C=N/SC.S: 44 ± 1, 15 ± 1
CC(=S)C(C)(S)S → CC(=S)C(C)=S.S: 47 ± 1, 14 ± 1
CC[Si@@H](C)[C@@](C)(O)S → CC[SiH](C)C(C)=O.S: 47 ± 1, 13 ± 1
BC#C[C@@H](C)[C@H](S)NSC → BC#CC(C)/C=N\SC.S: 52 ± 1, 15 ± 1
CCC(S)(S)CCO → C/C=C(/S)CCO.S: 62 ± 2, 17 ± 1
C=C=C1CC(C)(S)O1 → C=C=C1C=C(C)O1.S: 63 ± 1, 27 ± 1
C[C@@]1(S)CCO[C@H]1CN → CC1=CCOC1CN.S: 69 ± 1, 17 ± 1
BCC=C=C(N)CSS → BCC=C=C(N)C=S.S: 69 ± 2, 18 ± 1
C=C1[C@@H](C)CO[C@@H]1CS → C=C1OCC(C)C1=C.S: 75 ± 1, 15 ± 1